Computed barriers for different R in [R]C1=NNCC1 (gas phase, no zero-point energy; closed-shell steps only; lowest routes found; machine-learned potential)

R = ethynyl: C#CC1=NNCC1 → C#C/C(=C/C)N=N

R,barrier / eV,reaction energy / eV
dimethylphosphino,4.14 ± 0.02,0.93 ± 0.02
silyl,3.60 ± 0.02,0.94 ± 0.02
benzyl,3.69 ± 0.04,0.82 ± 0.04
carboxy,3.57 ± 0.03,1.02 ± 0.02
trifluoromethyl,3.58 ± 0.03,0.85 ± 0.03
tert-butyl,4.19 ± 0.03,1.02 ± 0.03
dihydroxyboryl,3.49 ± 0.03,0.73 ± 0.02
formyl,3.42 ± 0.02,0.96 ± 0.02
cyclopropyl,3.70 ± 0.03,0.84 ± 0.02
methylsulfinyl,3.57 ± 0.03,0.68 ± 0.02
methoxycarbonyl,3.46 ± 0.03,0.96 ± 0.03
cyclobutyl,3.76 ± 0.03,0.80 ± 0.03
methyl,3.71 ± 0.02,0.77 ± 0.02
chloro,3.66 ± 0.02,0.76 ± 0.02
cyano,3.51 ± 0.03,0.78 ± 0.02
ethynyl,3.57 ± 0.03,0.81 ± 0.02